Calculated reactions and barriers (gas phase, no zero-point energy; reactants and products apart; closed-shell steps only; from a machine-learned potential)

CC(C)(C)[C:4]#[CH:3].OC(O)[SiH2:2][OH:1] → CC(C)(C)/[C:4]([SiH2:2]C(O)O)=[CH:3]/[OH:1] (two become one): broken O1-Si2; formed O1-C3, Si2-C4; ΔE -30 ± 3 kJ/mol   barrier 184 ± 3 kJ/mol

CC(C)(C)[C:3]#[CH:2].OC(O)[SiH2][OH:1] → CC(C)(C)[C:3]([O:1][SiH2]C(O)O)=[CH2:2] (addition): broken O1-H4; formed O1-C3, H4-C2; ΔE -121 ± 3 kJ/mol   barrier 206 ± 3 kJ/mol

CC(C)(C)[C:3]#[CH:2].OC(O)[SiH2][OH:1] → CC(C)(C)/[CH:3]=[CH:2]/[O:1][SiH2]C(O)O (addition): broken O1-H4; formed O1-C2, H4-C3; ΔE -104 ± 3 kJ/mol   barrier 240 ± 3 kJ/mol

CC(C)(C)C#[CH:3].O[SiH2:1][CH:2](O)O → CC(C)(C)C#[C:3][SiH2:1]O.O[CH2:2]O (exchange): broken Si1-C2, C3-H4; formed Si1-C3, C2-H4; ΔE -65 ± 3 kJ/mol   barrier 281 ± 3 kJ/mol

FC[C@@H:1]1C[C@@H:2]1[SH:3] → FC[CH2:1]C[CH:2]=[S:3] (rearrangement): broken C1-C2, S3-H4; formed C1-H4; ΔE -27 ± 2 kJ/mol   barrier 249 ± 2 kJ/mol

FC[C@@H]1[CH2:1][C@@H:2]1[SH:3] → FCC([CH3:1])[CH:2]=[S:3] (rearrangement): broken C1-C2, S3-H4; formed C1-H4; ΔE -31 ± 2 kJ/mol   barrier 258 ± 2 kJ/mol

F[CH2:1][C@@H:2]1C[C@@H:3]1S → F/[CH:1]=[CH:2]/C[CH2:3]S (rearrangement): broken C1-H4, C2-C3; formed C3-H4; ΔE -24 ± 2 kJ/mol   barrier 289 ± 9 kJ/mol